Calculated reactions, lowest barriers found (electronic energies, gas phase; reactants and products apart; closed-shell steps only)

product, reaction energy, barrier (kcal/mol)

# C=C(N)C(=O)C=O
N=C1CC1(O)C=O	29.2 ± 0.5	46.1 ± 0.5
NC1=C(C=O)OC1	24.6 ± 0.5	55.3 ± 0.5
N=C1CC(O)C1=O	13.5 ± 0.5	58.5 ± 0.6
C=C(N)[C]O.[C-]#[O+]	51.6 ± 0.5	60.5 ± 0.5
CC(=N)C(=O)C=O	1.3 ± 0.5	69.7 ± 0.5

---

# CNCOCF.O=C=C1COC1
C=NC.O=C(OCF)C1COC1	-26.4 ± 0.8	21.3 ± 0.8
CN[C]OCF.OC=C1COC1	17.6 ± 0.8	36.0 ± 0.8

---

# C/C(NN)=C(/N)C(N)O
C[C@H](NN)[C@@]1(N)O[C@@H]1N	6.0 ± 0.6	39.1 ± 0.6
C/C(NN)=C(/N)C=O.N	-0.3 ± 0.6	40.3 ± 0.6
C/C(NN)=C(/N)C=N.O	3.7 ± 0.6	47.1 ± 0.6
C/C(=C/N)NN.N[C]O	36.9 ± 0.6	82.7 ± 0.6

---

# COC(=N)[C@]1(N)C[C@@H](S)O1
COC(=N)C(N)(O)CC=S	-7.7 ± 0.7	35.7 ± 0.7
C=C(N)C(=N)OC.O=CS	4.2 ± 0.7	39.8 ± 0.7
C=CS.COC(=N)C(N)=O	-7.1 ± 0.7	54.0 ± 0.7
COC(=N)C1=CC(S)O1.N	29.7 ± 0.7	68.0 ± 0.7

---

# CC[C@](N)(O)[C@@H](C)Br
CCC(=O)C(C)Br.N	8.5 ± 0.6	38.6 ± 0.6
CC[C@@](N)(Br)[C@H](C)O	-1.9 ± 0.6	43.3 ± 0.6
Br.C=CC(N)(O)CC	24.0 ± 0.6	48.2 ± 0.6
CCC(=N)C(C)Br.O	13.3 ± 0.6	57.7 ± 0.6
CC/C(N)=C(/C)Br.O	16.8 ± 0.6	60.7 ± 0.6
CC.CC(Br)C(N)=O	-0.9 ± 0.6	79.0 ± 0.6

---

# CC1=NC(=O)C=NC1
C#N.C=C(C)N=C=O	11.2 ± 0.6	47.4 ± 0.6
C[C@H]1C=N[C@H]2C(=O)N12	30.1 ± 0.6	53.1 ± 2.1
C=NC=C=O.CC#N	35.8 ± 0.6	61.1 ± 0.6
C=C1CN=CC(=O)N1	-4.0 ± 0.6	65.0 ± 0.6
CC1=NC(O)=C=NC1	62.8 ± 2.1	73.2 ± 0.6
Cc1cncc(O)n1	-20.3 ± 0.6	73.8 ± 0.6
O=C1C=NCC2CN12	23.2 ± 0.6	81.1 ± 2.1
C=C1CN=CC(O)=N1	6.0 ± 0.6	89.6 ± 0.6

---

# CC1=C(C)N(C=N)CC1=N
C#N.CC1=C(C)C(=N)CN1	17.0 ± 0.7	69.1 ± 0.7
Cc1c(N)cn(C=N)c1C	-4.3 ± 0.7	70.7 ± 0.7
CC(=N\C=N)/C(C)=C1\CN1	51.3 ± 0.7	75.7 ± 0.7
C/C(C#N)=C(\C)N(C)C=N	11.8 ± 0.7	101.4 ± 0.7

---

# CC(O)CCC(=S)N(C)C
C/C=C/CC(=S)N(C)C.O	14.6 ± 0.7	71.6 ± 0.7
C=CCCC(=S)N(C)C.O	17.5 ± 0.7	72.3 ± 0.7
C.CN(C)C(=S)CCC=O	11.8 ± 0.7	88.1 ± 0.7
CC=O.CCC(=S)N(C)C	15.4 ± 0.7	88.7 ± 0.7
CCC(C)OC(=S)N(C)C	-3.5 ± 0.7	98.4 ± 0.8

---

# CCC(=O)CCON
CCC1(O)CCON1	-4.5 ± 0.6	33.0 ± 0.6
CC/C(O)=C/CON	9.3 ± 0.6	69.1 ± 0.6
CC.O=C1CCON1	0.1 ± 0.6	76.7 ± 0.6
CC=C=O.CCON	29.1 ± 0.6	89.8 ± 0.6

---

# CC1(/N=C\F)COC1
F.[C-]#[N+]C1(C)COC1	16.5 ± 0.6	51.2 ± 0.6
C=C1COC1.N=CF	24.7 ± 0.6	82.4 ± 0.6
CC1(C/N=C\F)CO1	-0.3 ± 0.6	87.6 ± 0.6

---

# FC12C=C1C=CO2
O=C/C=C1C=C/1F	-9.6 ± 0.6	16.4 ± 0.6
FC1C2=C1OC=C2	5.1 ± 0.5	62.1 ± 0.5
FC1C=C2C=C2O1	19.8 ± 0.7	66.0 ± 0.6

---

# Cn1nccc1N.FC(=S)C1=CN1
C[N+]1=NC=C[C@]1(N)[C@@H]1N/C1=C(\F)[S-]	0.3 ± 2.2	8.7 ± 0.9